Calculated relative energies of isomers, kJ/mol (gas phase, electronic energies; best shapes found; from a machine-learned potential)

isomer,energy
CC(Cl)CC(=O)O,0
CC(O)CC(=O)Cl,54 ± 2
C[C@@H]1C[C@](O)(Cl)O1,131 ± 2

---

isomer,energy
C=CN(/C=C/C#N)CO,0
N=C1/C=C\OC/N=C\C1,31 ± 3
C=CNCO/C=C\C#N,31 ± 3
C=C=NCO/C=C/C=N,126 ± 3
C=CN1COC1C=C=N,172 ± 3
C/C=N\COC=C=C=N,180 ± 3

---

isomer,energy
C=C(/C=C/C=O)CO,0
C=C(/C=C\C=O)CO,20 ± 1
C=C1COC1CC=O,74 ± 1
O=C1C[C@@H]2CO[C@H]2C1,81 ± 1
C[C@@]12CO[C@@H]1[C@H]2C=O,103 ± 1
C=COCC1=COC1,162 ± 1

---

isomer,energy
O=C(Cl)/C=C/CS,0
O=C(Cl)/C=C\CS,10 ± 2
Cl[C@@]12C[C@@H](CS1)O2,88 ± 2
SCC1C=C(Cl)O1,141 ± 2

---

isomer,energy
NC(=S)C=C=C=O,0
N=C1SC1C=C=O,24 ± 2
N=C(S)C=C=C=O,48 ± 2
N=C1SC1C#CO,157 ± 2

---

isomer,energy
CCC(=N\C)/C(=C/P)OC,0
CC/C(=C/C=P)N(C)OC,131 ± 3
CCC(=C=CP)N(C)OC,198 ± 3

---

isomer,energy
CC(/C=N/O)PN,0
CC(CN=O)PN,72 ± 2
CC1CN(O)NP1,73 ± 2
CC1C[N-][NH+]=[PH]1O,137 ± 2
CC(C[N-]O)[PH]#[NH+],262 ± 9
CC1C[NH+](O)N[P-]1,263 ± 2

---

isomer,energy
NN[C@@H]1COC(=O)[C@@H]1Br,0
NNC(CO)C(Br)=C=O,136 ± 3
NN[C@@H]1[C@@H](O)[C@]1(Br)C=O,155 ± 3
N=[NH+]C(CO)/C(Br)=C\[O-],212 ± 3

---

isomer,energy
COc1cc(C)co1,0
CC=C=C(C=O)OC,130 ± 2
COC#CC(C)C=O,180 ± 1
COC#C/C(C)=C\O,181 ± 1
COC1=C=C(C)CO1,195 ± 1
COC#C/C(C)=C/O,198 ± 1
COC1=C=CC(C)O1,202 ± 1

---

isomer,energy
FCc1ccc(C(F)F)s1,0
F/C=C1/C=CC(C(F)F)S1,50 ± 3
F/C=C1\C=CC(C(F)F)S1,56 ± 3
FCC1C=CC(=C(F)F)S1,81 ± 3
FCC(=S)C=C=CC(F)F,187 ± 3
FCC=C=CC(=S)C(F)F,192 ± 3